[R]C=CC=O with formonitrile oxide ([4+3] cycloaddition): calculated barriers for 6 substituents R (electronic energies, gas phase; relative to separate molecules; lowest routes found; ±3 kJ/mol)

R = phenyl: C#[N+][O-].O=C/C=C/c1ccccc1 → C1=CC(c2ccccc2)ON=CO1

| R | barrier (kJ/mol) | reaction energy (kJ/mol) |
|---|---|---|
| aminomethyl | 111 | -94 |
| ethyl | 117 | -87 |
| vinyl | 118 | -72 |
| phenyl | 122 | -70 |
| cyclobutyl | 122 | -88 |
| isopropenyl | 126 | -65 |